Loss of ammonia, calculated barrier and reaction energy (gas phase, electronic energies; products apart; closed-shell steps only)

(barrier, reaction energy; kcal/mol)
- CC/C(C)=C/NN → C=C(C=N)CC.N: 52 ± 2, -13 ± 1
- C/C=C(\O)C(N)NNC → C/C=C(O)/C=N/NC.N: 53 ± 1, 1 ± 1
- COC(C)(N)CCF → C=C(CCF)OC.N: 71 ± 1, 16 ± 1
- CN(N)C(Cl)C(C)(C)N → C=NC(Cl)C(C)(C)N.N: 74 ± 1, -6 ± 1
- NC1(F)CCOCC1 → FC1=CCOCC1.N: 80 ± 1, 27 ± 1
- C=CC(=C=O)C(C)(N)N → C=CC1=C(C)NC1=O.N: 45 ± 1, 17 ± 1
- CC(=O)C(F)C(C)(N)N → CC(=O)/C(F)=C(\C)N.N: 62 ± 1, 11 ± 1
- CC[C@H](CN)[C@@H]1C[C@H](C)C1 → C=C(CC)[C@@H]1C[C@H](C)C1.N: 73 ± 1, 12 ± 1
- CC1(N)CCOC1 → CC1=COCC1.N: 75 ± 1, 12 ± 1
- CC/C(C)=C/NN → CCC(C)=C=N.N: 78 ± 1, -4 ± 1
- CN1NC1N → CN1C=N1.N: 60 ± 1, 33 ± 1
- COC(C)(N)CCF → CO/C(C)=C\CF.N: 68 ± 1, 19 ± 1